Computed reactions and their energies (gas phase, no zero-point energy; relative to separate molecules; closed-shell steps only; ±3 kJ/mol)

Reactions of C=C/C=C\OC.NC1CN1

| product | reaction energy (kJ/mol) |
|---|---|
| C/C=C\[C@@H](OC)[C@H]1N[C@H]1N | -90 |